Calculated reactions and barriers (gas phase, electronic energies; closed-shell steps only; from a machine-learned potential, ±0.6 kcal/mol)

C[C@]12CO[C@H:1]([C@H]1Cl)[CH2:2]2>>CC1([CH3:2])CO[C:1]C1Cl
broken C1–C2, C1–H3; formed C2–H3
Ea = 67.9 kcal/mol; ΔE 26.9 kcal/mol